[3,3] sigmatropic shift, calculated barrier and reaction energy (electronic energies, gas phase; machine-learned potential)

barrier, reaction energy in kcal/mol
C=COC(C=C)c1ccc(OC)cc1 → C=C/C=C1/C=CC(OC)=CC1CC=O: 38.0 ± 0.6, 6.9 ± 0.6
C=COC(/C=C\C#N)OC → CO/C=C/C(C#N)CC=O: 27.9 ± 0.7, -13.1 ± 0.7
C=COC(C#N)/C=C/N(C)C → CN(C)C(/C=C/C#N)CC=O: 22.1 ± 0.8, -16.6 ± 0.8
C=COC(/C=C\Br)CC(=O)O → O=CCC(Br)/C=C/CC(=O)O: 37.8 ± 0.8, -17.5 ± 0.8
C=COC([SiH3])/C=C/C(N)=O → NC(=O)C(/C=C\[SiH3])CC=O: 31.1 ± 0.7, -16.9 ± 0.7
C=COC(F)/C=C/F → O=CCC(F)/C=C/F: 37.6 ± 0.6, -12.5 ± 0.6
C=CCC(C=C)OC=C → C=CC/C=C\CCC=O: 36.5 ± 0.4, -16.2 ± 0.4
C=CO[C@@H](/C=C/[C@H]1CO1)OC(F)(F)F → O=CC[C@H](/C=C/OC(F)(F)F)[C@H]1CO1: 34.7 ± 1.0, -12.7 ± 1.0
C#COC(S)/C(C)=C/C → C/C(=C/S)C(C)C=C=O: 16.0 ± 0.6, -40.4 ± 0.6
C=COC(C=C)c1ccc(C#N)cc1 → N#Cc1ccc(/C=C\CCC=O)cc1: 36.2 ± 1.0, -18.5 ± 1.0
C=COC(C#CC)/C=C/[SiH3] → CC#C/C=C\C([SiH3])CC=O: 30.3 ± 0.7, -21.8 ± 0.7
C=COC(C=C)C(F)(F)F → O=CCC/C=C/C(F)(F)F: 31.3 ± 0.7, -19.9 ± 0.7
C=COC(C=C)CC(C)=O → C=CO/C=C/COC(=C)C: 51.9 ± 0.4, 19.2 ± 0.4
C=COC(C=C)c1ccc(F)cc1 → C=C/C=C1/C=CC(F)=CC1CC=O: 40.7 ± 0.9, 7.1 ± 0.9
C=CO[C@@H](/C=C/[C@H]1CO1)OC → CO/C=C\[C@H](CC=O)[C@H]1CO1: 29.3 ± 0.4, -15.1 ± 0.5
C=COC(C=C)c1ccc(F)cc1 → O=CCC/C=C\c1ccc(F)cc1: 31.1 ± 0.9, -18.3 ± 0.9
C=COC(/C=C\C=O)CC#N → N#CC/C=C\C(C=O)CC=O: 35.3 ± 0.8, -13.9 ± 0.8
C=COC(/C=C/[SiH3])C(=O)OC → COC(=O)/C=C/C([SiH3])CC=O: 28.7 ± 0.8, -19.9 ± 0.8
C=COC(Br)/C=C/Cl → O=CCC(Cl)/C=C/Br: 35.8 ± 0.6, -16.1 ± 0.6
C=COC(/C=C/[SiH3])CO → O=CCC([SiH3])/C=C\CO: 32.5 ± 0.6, -12.9 ± 0.6
C=COC(C=C)[Si](C)(C)C → C[Si](C)(C)/C=C/CCC=O: 28.1 ± 0.7, -20.0 ± 0.7
C=COC(/C=C/[SiH3])C(=O)O → O=CCC([SiH3])/C=C\C(=O)O: 27.5 ± 0.7, -20.3 ± 0.7
C=COC(S)/C=C/CF → O=CCC(/C=C/S)CF: 28.6 ± 0.6, -19.6 ± 0.6
C=COC(/C=C\S)CCl → O=CCC(S)/C=C/CCl: 35.3 ± 0.6, -16.5 ± 0.6
C=COC(C#N)C=C → N#C/C=C/CCC=O: 27.3 ± 0.6, -25.4 ± 0.6